Computed reactant, transition state and product (electronic energies, gas phase; ±3 kJ/mol)

C=C1N[C@@H](Cl)[C@]1(S)[C@@H](O)S → C=C1N[C@H]2S[C@@]12[C@@H](O)S.Cl (loss of hydrogen chloride)

Reactant (Å):
C 0.46 -2.37 0.03
C 0.69 -1.06 0.11
N 1.69 -0.28 0.67
C 1.26 0.94 0.03
Cl 2.32 1.48 -1.30
C -0.04 0.18 -0.41
S -0.53 0.14 -2.14
C -1.26 0.56 0.42
O -0.88 0.61 1.76
S -1.91 2.22 -0.03
H -0.43 -2.73 -0.47
H 1.14 -3.09 0.47
H 2.66 -0.55 0.75
H 1.14 1.80 0.68
H 0.36 -0.79 -2.50
H -2.05 -0.17 0.23
H -1.66 0.84 2.28
H -2.64 1.83 -1.08

Transition state (Å), 123 kJ/mol above it:
C 0.49 -2.45 0.33
C 0.55 -1.14 0.22
N 1.60 -0.22 0.55
C 0.97 0.83 0.11
Cl 2.52 1.17 -2.38
C -0.25 0.06 -0.32
S -0.49 0.09 -2.10
C -1.50 0.41 0.47
O -1.20 0.27 1.84
S -2.01 2.14 0.17
H -0.39 -2.97 -0.01
H 1.31 -3.03 0.74
H 2.56 -0.33 0.85
H 1.31 1.85 0.08
H 1.16 0.66 -2.39
H -2.30 -0.26 0.16
H -2.00 0.46 2.35
H -2.01 2.01 -1.17

Product (Å), at 61 kJ/mol:
C 0.77 -2.03 0.66
C 0.74 -0.74 0.36
N 1.74 0.28 0.38
C 0.79 1.24 -0.15
Cl 3.06 -1.17 -2.50
C -0.31 0.24 -0.09
S 0.09 0.76 -1.80
C -1.71 0.38 0.42
O -1.67 0.07 1.79
S -2.37 2.07 0.24
H -0.13 -2.61 0.64
H 1.69 -2.52 0.96
H 2.61 0.13 -0.11
H 0.79 2.29 0.10
H 1.89 -0.64 -2.37
H -2.37 -0.31 -0.12
H -2.56 0.16 2.14
H -2.73 1.96 -1.05

Changing bonds at start, saddle and product (Å; atoms numbered as listed): C4–Cl5 1.79, 2.95, 4.06; S7–H15 1.34, 1.77, 2.35; C4–S7 2.92, 2.76, 1.85; Cl5–H15 3.23, 1.46, 1.30


C/C=C(\C)CN(C)C → C=CC(=C)C.CNC (loss of dimethylamine)

Reactant (Å):
C 0.68 1.75 -2.63
C 0.45 1.43 -1.19
C -0.36 0.49 -0.68
C -1.21 -0.45 -1.48
C -0.49 0.34 0.81
N -0.10 -0.99 1.28
C -0.44 -1.14 2.68
C 1.33 -1.20 1.08
H 1.72 1.62 -2.90
H 0.43 2.80 -2.83
H 0.08 1.14 -3.29
H 1.01 2.04 -0.48
H -2.27 -0.21 -1.34
H -0.99 -0.41 -2.54
H -1.06 -1.47 -1.13
H -1.53 0.49 1.10
H 0.10 1.13 1.32
H 0.07 -0.40 3.32
H -1.51 -1.03 2.81
H -0.15 -2.14 3.02
H 1.57 -1.11 0.03
H 1.93 -0.47 1.64
H 1.59 -2.20 1.42

Transition state (Å), 322 kJ/mol above it:
C 0.68 0.38 -2.06
C 0.32 1.41 -1.15
C -0.83 1.34 -0.37
C -1.99 0.55 -0.91
C -0.32 0.85 0.96
N 0.47 -0.43 0.65
C -0.24 -1.65 1.00
C 1.82 -0.42 1.22
H 0.69 -0.31 -0.66
H 1.61 0.47 -2.61
H -0.10 -0.15 -2.59
H 1.16 1.94 -0.71
H -2.83 0.56 -0.21
H -2.33 0.98 -1.85
H -1.76 -0.51 -1.12
H -1.10 0.59 1.68
H 0.38 1.55 1.42
H -0.26 -1.79 2.09
H -1.26 -1.60 0.63
H 0.26 -2.50 0.54
H 2.35 0.45 0.85
H 1.79 -0.40 2.31
H 2.35 -1.32 0.89

Product (Å), at 69 kJ/mol:
C 0.35 1.49 -3.16
C 0.33 1.70 -1.83
C -0.77 1.32 -0.94
C -1.96 0.62 -1.52
C -0.69 1.61 0.37
N 0.65 -1.01 1.94
C -0.05 -2.28 1.91
C 2.09 -1.19 2.06
H 0.45 -0.49 1.09
H 1.19 1.80 -3.75
H -0.47 1.01 -3.67
H 1.17 2.19 -1.36
H -2.67 0.36 -0.74
H -2.46 1.25 -2.26
H -1.66 -0.30 -2.04
H -1.48 1.35 1.06
H 0.17 2.12 0.77
H 0.06 -2.77 2.87
H -1.11 -2.11 1.73
H 0.33 -2.97 1.14
H 2.59 -0.22 2.01
H 2.31 -1.62 3.04
H 2.51 -1.85 1.30

Changing bonds at start, saddle and product (Å; atoms numbered as listed): C1–H9 1.09, 1.56, 4.69; C5–N6 1.46, 1.53, 3.34; N6–H9 5.25, 1.33, 1.01